Computed reactions and their energies (gas phase, electronic energies; relative to separate molecules; products apart, ions in contact; closed-shell steps only)

Start: CC/C=C(/F)Cl.SC1N2ON12
  CCCC(F)(Cl)SC1N2ON12   energy change -21.5 ± 0.8 kcal/mol  (addition)


Start: CCC#CCC(C)(C)C[SiH3]
  CCC1=CCC(C)(C)C[SiH2]1   energy change -36.7 ± 0.7 kcal/mol
  CC/C=C1\CC(C)(C)C[SiH2]1   energy change -32.1 ± 0.7 kcal/mol
  C=C=CCC.CC(C)=C[SiH3]   energy change +24.9 ± 0.7 kcal/mol
  CCC1=C([SiH3])CC(C)(C)C1   energy change -30.0 ± 0.7 kcal/mol
  CC(C)(C[SiH3])CC=C1CC1   energy change +9.0 ± 0.7 kcal/mol
  CCC#CC(C)(C)CC[SiH3]   energy change +0.6 ± 0.7 kcal/mol


Start: C[C@@H]1O[C@H](Cl)[C@@](C)(O)C=C1Cl
  C/C=C(\Cl)[C@@H](Cl)[C@](C)(O)C=O   energy change +6.3 ± 0.8 kcal/mol
  C/C=C(Cl)\C=C(/C)O.O=CCl   energy change +19.1 ± 0.8 kcal/mol  (retro-[4+2] cycloaddition)
  CC1=CC(Cl)=C(C)OC1Cl.O   energy change +4.8 ± 0.8 kcal/mol  (loss of water)
  C=C/C(Cl)=C\[C@](C)(O)[C@H](O)Cl   energy change +11.9 ± 0.8 kcal/mol
  C[C@@H]1O[C@H](Cl)[C@@]2(C)O[C@H]2[C@@H]1Cl   energy change +13.1 ± 0.8 kcal/mol
  C=C(Cl)[C@H](C)O[C@H](Cl)C(C)=O   energy change +10.9 ± 0.8 kcal/mol
  C.C[C@@H]1O[C@H](Cl)C(=O)C=C1Cl   energy change +10.1 ± 0.8 kcal/mol  (loss of methane)
  CC(=O)/C=C(/Cl)C(C)OCCl   energy change +8.9 ± 0.8 kcal/mol


Start: CSN(B(C)C)[C@@H](Br)[C@H](C)O
  C=S.CB(C)N[C@@H](Br)[C@H](C)O   energy change +9.9 ± 0.8 kcal/mol


Start: CN[C@@H]1N[C@@]1(Br)[SiH2]OC
  C/[NH+]=C/C(=N)[SiH2]OC.[Br-]   energy change -6.2 ± 0.7 kcal/mol  (loss of bromide)
  Br.CNC1N=C1[SiH2]OC   energy change +23.2 ± 0.6 kcal/mol  (loss of hydrogen bromide)
  CN/C=N/C(Br)[SiH2]OC   energy change -22.9 ± 0.6 kcal/mol


Start: C=CC1(F)CN1C
  C=NC/C(F)=C\C   energy change -13.0 ± 0.5 kcal/mol
  C=C[C-](F)[N+](=C)C   energy change +16.9 ± 0.5 kcal/mol  (ring opening)
  C=NC/C(F)=C/C   energy change -14.4 ± 0.5 kcal/mol
  C=CC(F)/C=N\C   energy change -9.3 ± 0.5 kcal/mol
  C/C=C(F)\C=N\C   energy change -17.1 ± 0.5 kcal/mol
  C=CC(F)CN=C   energy change -11.6 ± 0.5 kcal/mol
  C=C=C1CN1C.F   energy change +36.0 ± 0.5 kcal/mol  (loss of hydrogen fluoride)
  C=CC(C)(F)N=C   energy change -19.9 ± 0.5 kcal/mol


Start: CC1=C2N=CC(CO2)C1
  C=C(C)C1=NC=CCO1   energy change -56.0 ± 0.6 kcal/mol  (ring opening)
  C=C/C=N\C(=O)C(=C)C   energy change -53.5 ± 0.6 kcal/mol
  C=O.CC1=C=NC=CC1   energy change +9.6 ± 0.6 kcal/mol  (retro-[4+2] cycloaddition)
  C=C1CC2CN=C1OC2   energy change -8.8 ± 0.6 kcal/mol  ([1,5] hydrogen shift)
  CC1=CC2CN=C1OC2   energy change -3.0 ± 0.6 kcal/mol  ([1,5] hydrogen shift)


Start: CC#CC(C)(CC)C1CC1
  C=C.CC=C=C(C)C1CC1   energy change +27.7 ± 0.4 kcal/mol  (loss of ethylene)
  C=C(C)C(C)(C#CC)CC   energy change -6.7 ± 0.4 kcal/mol


Start: CC#CC(C)(C)N=C(C)C
  C=C(C)NC(C)(C)C#CC   energy change +4.8 ± 0.7 kcal/mol  ([1,3] hydrogen shift)
  C=C=C1N(C(C)C)C1(C)C   energy change +24.2 ± 0.7 kcal/mol
  C.C=C(C)/N=C(/C)C#CC   energy change +15.4 ± 0.7 kcal/mol  (loss of methane)
  C=C(C)N1C(C)=CC1(C)C   energy change -1.6 ± 0.7 kcal/mol


Start: CC12CC(=NS1)OC2=O
  CC12CC([O-])=N[S+]1C2=O   energy change -18.0 ± 0.6 kcal/mol  ([1,4] shift of a group)
  CC1(CC#N)SOC1=O   energy change -50.6 ± 0.7 kcal/mol
  CC12C=C(NS1)OC2=O   energy change +21.9 ± 2.1 kcal/mol  ([1,3] hydrogen shift)


Start: S=C1CCN=C1Br
  C=NC1(Br)SC1=C   energy change +33.8 ± 0.5 kcal/mol  ([3,3] sigmatropic shift)
  SC1=CCN=C1Br   energy change -1.1 ± 0.5 kcal/mol  ([1,3] hydrogen shift)
  [S-]C1=C(Br)[NH+]=CC1   energy change +19.6 ± 0.5 kcal/mol  ([1,2] hydrogen shift)
  SC1=C(Br)N=CC1   energy change +2.0 ± 0.5 kcal/mol  ([1,5] hydrogen shift)
  [S-]C1=CC[NH+]=C1Br   energy change +19.6 ± 0.5 kcal/mol  (hydrogen shift)
  C/C=N\C(Br)=C=S   energy change +29.4 ± 0.5 kcal/mol


Start: C[C@@]1(N)C(=O)[C@@]1(F)[SiH3]
  CC(=[NH2+])/C([O-])=C(/F)[SiH3]   energy change -13.9 ± 0.6 kcal/mol  (ring opening)
  C/C(N)=C(/F)[SiH3].[C-]#[O+]   energy change -32.3 ± 0.6 kcal/mol  (retro-[2+1] cycloaddition)